Addition, calculated barrier and reaction energy (gas phase, electronic energies; relative to separate molecules; closed-shell steps only; machine-learned potential, ±0.7 kcal/mol)

(barrier, reaction energy; kcal/mol)
C#CC=S.COC(=O)SC>>COC(O)(C=C=C=S)SC  45.0  2.0
C=CN(C)C.N#CCCO>>CN(C)CCC(C#N)CO  84.8  -18.7
CS(=O)(=O)C#N.Oc1ccccc1>>C=S(=O)(C#N)OC1C=C(O)C=CC1  69.2  59.2
C=CO.N#CC1CC1>>O=CC/N=C/C1CC1  45.4  -7.3
C=CC(=C)C.N#CCF>>C=CC(C)(C)N=C=CF  44.0  12.1
BO.CC(=O)CC#N>>BOC(C)(O)CC#N  37.0  -8.7